Computed reactions, easiest found (gas phase, no zero-point energy; relative to separate molecules; products apart, ions in contact)

C=C/C=C/OC.N=CCCC(=O)O
* CO[C@H]1C=CCN[C@H]1CCC(=O)O, Ea = 29.4 ± 0.9 kcal/mol   reaction energy -25.4 ± 0.9 kcal/mol  ([4+2] cycloaddition)

---

C=CC(=C)C.CC(=N)C1CCC1
* CC1=CCNC(C)(C2CCC2)C1, Ea = 29.6 ± 0.9 kcal/mol   reaction energy -28.4 ± 0.9 kcal/mol  ([4+2] cycloaddition)
* C=C(C)CC/N=C(/C)C1CCC1, Ea = 51.5 ± 0.8 kcal/mol   reaction energy -12.8 ± 0.8 kcal/mol  (addition)

---

C[C@H]1NO[C@]1(O)Cl
* CC1NOC1=O.Cl, Ea = 19.9 ± 0.5 kcal/mol   reaction energy -5.2 ± 0.5 kcal/mol  (loss of hydrogen chloride)
* CC(NO)C(=O)Cl, Ea = 39.8 ± 0.5 kcal/mol   reaction energy -16.7 ± 0.5 kcal/mol
* CC1=C(O)ON1.Cl, Ea = 42.0 ± 0.5 kcal/mol   reaction energy 27.2 ± 0.5 kcal/mol  (loss of hydrogen chloride)

---

C=CC(=C)C.N=CCCO
* CC1=CCNC(CCO)C1, Ea = 33.3 ± 0.8 kcal/mol   reaction energy -28.7 ± 0.7 kcal/mol  ([4+2] cycloaddition)
* CC(C)=CCC(C=N)CO, Ea = 50.9 ± 2.1 kcal/mol   reaction energy -18.0 ± 0.7 kcal/mol  (addition)
* CC(C)=CCC(O)CC=N, Ea = 56.1 ± 2.1 kcal/mol   reaction energy -24.4 ± 0.7 kcal/mol  (addition)
* C=CC(C)(C)C(O)CC=N, Ea = 56.3 ± 2.1 kcal/mol   reaction energy -22.1 ± 0.7 kcal/mol  (addition)

---

C[C@H](Cl)[C@@H]1CCC[C@H]1C
* C/C=C1\CCCC1C.Cl, Ea = 53.1 ± 0.6 kcal/mol   reaction energy 17.9 ± 0.6 kcal/mol  (loss of hydrogen chloride)

---

C[Si](C)(C)CC=N.O=CO
* C[Si](C)(C)CC(N)OC=O, Ea = 1.3 ± 0.7 kcal/mol   reaction energy -15.8 ± 0.7 kcal/mol  (addition)
* C[Si](C)(CC=N)CC=O.O, Ea = 78.7 ± 0.7 kcal/mol   reaction energy 8.3 ± 0.7 kcal/mol
* C[Si](C)(C)CC(O)OC=N, Ea = 95.2 ± 0.7 kcal/mol   reaction energy -6.5 ± 0.7 kcal/mol

---

C=C(C)CC=N.CNC
* CN(C)C(C)(C)CC=N, Ea = 48.7 ± 0.7 kcal/mol   reaction energy -18.8 ± 0.6 kcal/mol  (addition)

---

CC(=N)P.NN1CC2CN21
* CC(=N)[PH-].[NH2+]=NCC1CN1, Ea = 25.3 ± 0.8 kcal/mol   reaction energy 3.9 ± 2.1 kcal/mol

---

Br.CC(=N)NC(C)=O
* CC(=N)N.CC(=O)Br, Ea = 24.5 ± 0.6 kcal/mol   reaction energy 6.4 ± 0.6 kcal/mol
* CC#N.CC(=[NH2+])O.[Br-], Ea = 29.4 ± 0.6 kcal/mol   reaction energy -7.3 ± 0.6 kcal/mol  (loss of bromide)

---

CC(=O)O.COCCC=N
* COCCC(N)OC(C)=O, Ea = 4.5 ± 0.7 kcal/mol   reaction energy -15.8 ± 0.7 kcal/mol  (addition)
* C=C(O)OC(N)CCOC, Ea = 36.0 ± 0.7 kcal/mol   reaction energy 10.3 ± 0.7 kcal/mol  (addition)
* COCC/C=N/C(C)(O)O, Ea = 42.2 ± 0.7 kcal/mol   reaction energy 1.9 ± 0.7 kcal/mol  (addition)
* COCC/C=N\C(C)=O.O, Ea = 46.7 ± 0.7 kcal/mol   reaction energy 7.1 ± 0.7 kcal/mol

---

N=CCc1ccc(N)cc1.c1ccoc1
* N=CC[C@@]12C=C[C@@](N)(C=C1)[C@H]1OC=C[C@H]12, Ea = 41.7 ± 1.1 kcal/mol   reaction energy 18.1 ± 1.1 kcal/mol  ([4+2] cycloaddition)

---

C=[N+]=[N-].N=CCS
* SCC1N=NCN1, Ea = 16.8 ± 0.5 kcal/mol   reaction energy -32.7 ± 0.5 kcal/mol  ([3+2] cycloaddition)
* C=NN/N=C\CS, Ea = 56.9 ± 2.1 kcal/mol   reaction energy -1.5 ± 0.5 kcal/mol  (addition)
* C=NN(S)CC=N, Ea = 69.8 ± 0.6 kcal/mol   reaction energy -6.2 ± 0.5 kcal/mol